Easiest reactions found, calculated (gas phase, electronic energies; reactants and products apart; closed-shell steps only)

**CCN(C)CC(=O)CC#CO**

| product | reaction energy (kcal/mol) | barrier (kcal/mol) | kind |
|---|---|---|---|
| CCN(C)CC(=O)CC=C=O | -31.4 ± 0.8 | 35.8 ± 0.8 |  |
| CCN(C)Cc1ccc(O)o1 | -40.8 ± 0.8 | 52.6 ± 0.8 |  |
| CCN(C)C1C(=O)C/C1=C\O | -19.7 ± 0.8 | 55.9 ± 2.1 |  |

**CSC1CN=C(O)O1**

| product | reaction energy (kcal/mol) | barrier (kcal/mol) | kind |
|---|---|---|---|
| CSC1CNC(=O)O1 | -14.6 ± 0.6 | 42.5 ± 0.6 | [1,3] hydrogen shift |
| CSC1CN1C(=O)O | 9.4 ± 0.6 | 45.8 ± 0.6 | [1,3] shift of a group |
| CSC(O)CN=C=O | -1.1 ± 0.6 | 57.4 ± 0.6 |  |
| CS/C(O)=N\CC=O | 9.9 ± 0.6 | 66.5 ± 0.6 |  |
| CC1CN=C(O)OS1 | 9.9 ± 0.6 | 78.3 ± 0.6 |  |

**C[C@]12N[C@@H](N=N)[C@H]1S2**

| product | reaction energy (kcal/mol) | barrier (kcal/mol) | kind |
|---|---|---|---|
| CC(=N)C1C=NNS1 | -25.8 ± 0.6 | 27.3 ± 0.6 |  |
| CC(=S)/C=C\N.N#N | -79.8 ± 0.6 | 30.9 ± 0.6 | loss of nitrogen |
| C[C@H]1N[C@@H](N=N)C1=S | -1.8 ± 0.6 | 43.1 ± 0.6 |  |
| CC1=C(S)C(N=N)N1 | -1.7 ± 0.6 | 45.3 ± 0.6 |  |
| C[C@@]1(N)S[C@@H]1C=[N+]=[N-] | -18.7 ± 0.6 | 48.4 ± 0.6 |  |
| C[C@]12NC=[N+]([NH-])[C@H]1S2 | -2.8 ± 0.6 | 50.7 ± 2.1 | [1,2] shift of a group |
| CC1=N[C@@H](N=N)[C@H]1S | -6.4 ± 0.6 | 52.7 ± 0.6 |  |

**CSN1CN(C)CCC1O**

| product | reaction energy (kcal/mol) | barrier (kcal/mol) | kind |
|---|---|---|---|
| CCN(C)CN(C=O)SC | -3.8 ± 0.7 | 82.4 ± 0.7 |  |
| CSNCN(C)CCC=O | 12.1 ± 0.7 | 91.3 ± 0.7 |  |

**CC(CNN)(OCN)SCS**

| product | reaction energy (kcal/mol) | barrier (kcal/mol) | kind |
|---|---|---|---|
| C=S.CC(S)(CNN)OCN | 23.3 ± 0.8 | 43.2 ± 0.8 |  |
| C=N.CC(O)(CNN)SCS | 12.5 ± 0.8 | 51.1 ± 0.8 |  |
| C=C(CNN)SCS.NCO | 16.2 ± 0.8 | 61.8 ± 0.8 |  |
| C/C(=C\NN)SCS.NCO | 10.9 ± 0.8 | 64.0 ± 0.8 |  |
| CC(C=N)(OCN)SCS.N | -11.4 ± 0.8 | 69.0 ± 0.8 | loss of ammonia |

**C=C(N)C(C)(Cl)CON**

| product | reaction energy (kcal/mol) | barrier (kcal/mol) | kind |
|---|---|---|---|
| CC(=N)C(C)(Cl)CON | -2.9 ± 0.6 | 65.2 ± 0.6 | [1,3] hydrogen shift |

**C=C=N/C(=C/CN)OC(=C)C**

| product | reaction energy (kcal/mol) | barrier (kcal/mol) | kind |
|---|---|---|---|
| C=C(CC(C)=O)N=C=CCN | -17.4 ± 0.8 | 25.8 ± 0.8 | [3,3] sigmatropic shift |
| C=C=NC(=O)/C=C/N.C=CC | -5.5 ± 0.8 | 58.1 ± 2.2 | loss of propene |
| C=C=C.C=C=NC(=O)CCN | 17.1 ± 0.8 | 58.6 ± 0.8 |  |

**FC1C=CN=C1.N[C@]1(F)C[C@H]1Cl**

| product | reaction energy (kcal/mol) | barrier (kcal/mol) | kind |
|---|---|---|---|
| N[C@]1(F)C[C@H]2N=C[C@H]([C@H]2F)[C@H]1Cl | -59.8 ± 0.8 | 48.3 ± 0.8 |  |
| N[C@]1(F)[C@H]([C@H]2C=NC[C@@H]2F)[C@H]1Cl | -30.0 ± 0.8 | 54.9 ± 0.8 | addition |
| N[C@]1(F)C[C@]1(Cl)[C@H]1N=CC[C@H]1F | -31.7 ± 0.8 | 55.2 ± 0.8 | addition |